Calculated reaction path (gas phase, no zero-point energy; from a machine-learned potential, ±2 kJ/mol)

CC(=C=O)OC(C)(C)C(C)N → C=C(C)C(C)N.CC(=O)C=O

Start (Å)
C -2.5 -0.3 1.7
C -2.1 0.4 0.5
C -2.6 1.6 0.1
O -3.1 2.6 -0.3
O -1.1 -0.2 -0.3
C 0.3 0.2 -0.2
C 0.7 0.2 1.2
C 0.4 1.6 -0.8
C 1.0 -0.8 -1.1
C 2.5 -0.6 -1.2
N 0.7 -2.1 -0.5
H -3.3 0.3 2.2
H -3.0 -1.2 1.4
H -1.7 -0.4 2.4
H 0.1 0.9 1.8
H 1.7 0.6 1.3
H 0.6 -0.8 1.7
H 0.1 1.6 -1.9
H -0.2 2.3 -0.3
H 1.4 2.0 -0.8
H 0.5 -0.7 -2.1
H 2.7 0.3 -1.7
H 2.9 -1.4 -1.8
H 2.9 -0.6 -0.2
H 1.2 -2.9 -1.0
H -0.2 -2.3 -0.5

Saddle point (Å), 177 kJ/mol above the start
C -2.5 0.4 1.9
C -2.3 0.2 0.5
C -2.4 1.3 -0.4
O -3.0 1.9 -1.2
O -1.5 -0.7 0.0
C 0.7 0.1 -0.0
C 1.1 -0.3 1.4
C 0.4 1.5 -0.2
C 0.9 -0.7 -1.2
C 2.4 -0.5 -1.7
N 0.8 -2.1 -0.9
H -3.3 1.1 2.1
H -2.8 -0.5 2.3
H -1.6 0.8 2.4
H 0.8 0.4 2.1
H 2.2 -0.4 1.4
H 0.7 -1.3 1.6
H 0.5 1.9 -1.2
H -0.9 1.6 -0.2
H 0.6 2.2 0.6
H 0.3 -0.4 -2.0
H 2.6 0.5 -1.9
H 2.6 -1.1 -2.5
H 3.1 -0.8 -0.9
H 1.0 -2.7 -1.7
H -0.2 -2.3 -0.6

Product (Å), -25 kJ/mol from the start
C -2.6 0.1 1.8
C -2.4 -0.2 0.4
C -2.6 0.9 -0.6
O -3.1 2.0 -0.3
O -2.1 -1.3 -0.0
C 0.9 0.4 0.0
C 1.1 -0.2 1.4
C 0.4 1.6 -0.1
C 1.3 -0.4 -1.2
C 2.8 -0.3 -1.4
N 0.9 -1.8 -1.0
H -3.6 0.6 2.0
H -2.4 -0.8 2.4
H -1.9 0.9 2.1
H 0.9 0.5 2.2
H 2.1 -0.6 1.5
H 0.5 -1.1 1.5
H 0.2 2.1 -1.0
H -2.2 0.7 -1.6
H 0.2 2.2 0.8
H 0.8 0.1 -2.0
H 3.1 0.7 -1.5
H 3.1 -0.9 -2.3
H 3.3 -0.8 -0.5
H 1.2 -2.3 -1.8
H -0.1 -1.9 -1.0

Bond lengths, start to saddle to product (Å; atoms in order): O5–C6 1.46, 2.27, 3.39; C8–H19 1.09, 1.31, 3.23; C3–H19 2.55, 1.50, 1.10


C1O[C@H]2OC[C@H]2O1 → C1=COCO1.C=O (retro-[2+2] cycloaddition)

Start (Å)
C 1.5 0.1 -0.5
O 0.6 -0.8 -1.1
C -0.5 -0.8 -0.2
C -1.4 0.5 -0.2
O -0.8 1.0 1.0
C 0.1 -0.2 1.1
O 1.4 -0.0 0.9
H 2.5 -0.2 -0.9
H 1.3 1.1 -0.9
H -1.0 -1.8 -0.2
H -1.2 1.1 -1.1
H -2.4 0.3 -0.1
H -0.1 -0.7 2.1

Saddle point (Å), 251 kJ/mol above the start
C 1.6 0.1 -0.4
O 0.7 -0.6 -1.1
C -0.5 -0.7 -0.3
C -1.4 0.6 -0.2
O -0.7 1.6 0.3
C 0.1 -0.6 1.1
O 1.3 -0.2 1.0
H 2.6 -0.3 -0.6
H 1.6 1.1 -0.5
H -1.0 -1.6 -0.5
H -1.7 0.7 -1.3
H -2.3 0.3 0.3
H -0.4 -0.7 2.0

Product (Å), 85 kJ/mol from the start
C 1.5 -0.1 -0.3
O 0.7 -0.9 -1.1
C -0.2 -1.4 -0.2
C -1.5 1.6 -0.2
O -0.7 2.5 0.1
C 0.2 -1.1 1.0
O 1.3 -0.4 1.0
H 2.6 -0.3 -0.6
H 1.3 1.0 -0.5
H -1.0 -2.0 -0.6
H -1.5 1.1 -1.2
H -2.3 1.3 0.5
H -0.3 -1.4 2.0

Bond lengths, start to saddle to product (Å; atoms in order): C3–C4 1.53, 1.64, 3.29; O5–C6 1.43, 2.46, 3.84